Calculated relative energies of isomers, kcal/mol (gas phase, no zero-point energy; best shapes found; ±0.5 kcal/mol)

isomer,energy
CCNCC(C)=O,0.0
CNCCC(C)=O,0.3
C/N=C/CC(C)O,4.4
CNC/C=C(/C)O,6.3
C=C(O)CCNC,13.4

isomer,energy
CC(C)CS/C(N)=N\O,0.0
CC(C)CSC(=N)NO,3.2
CC(C)C[SH+]C(=N)[N-]O,48.9